Computed reactions, easiest found (gas phase, no zero-point energy; reactants and products apart; closed-shell steps only; from a machine-learned potential)

C#C/C(C)=N\N
→ C=C=C(C)N=N: ΔE 29 ± 2 kJ/mol; activation energy 164 ± 2 kJ/mol  ([1,5] hydrogen shift)
→ C#CC(=C)NN: ΔE 51 ± 2 kJ/mol; activation energy 292 ± 2 kJ/mol  ([1,3] hydrogen shift)

CN(NCCN)C(C)(C)N
→ C[NH+](N[CH-]CN)C(C)(C)N: ΔE 282 ± 3 kJ/mol; activation energy 285 ± 3 kJ/mol  ([1,3] hydrogen shift)
→ C=C(C)N.CNNCCN: ΔE 89 ± 3 kJ/mol; activation energy 297 ± 3 kJ/mol
→ C=NC(C)(C)N.NCCN: ΔE -17 ± 3 kJ/mol; activation energy 365 ± 3 kJ/mol

C=C(C)CSS.CB/N=C(/F)Cl
→ CB(CC(C)CSS)/N=C(/F)Cl: ΔE -134 ± 4 kJ/mol; activation energy 53 ± 4 kJ/mol  (addition)
→ CB=N[C@](F)(Cl)C[C@@H](C)CSS: ΔE -122 ± 4 kJ/mol; activation energy 130 ± 4 kJ/mol  (addition)
→ C=C(C)CSS/C(F)=N\BC.Cl: ΔE -34 ± 4 kJ/mol; activation energy 164 ± 4 kJ/mol
→ CB/N=C(\Cl)CC(C)(F)CSS: ΔE -110 ± 4 kJ/mol; activation energy 187 ± 4 kJ/mol

C[C@]12O[C@H]1C2=S.NCOC1=NC1
→ C[C@]12O[C@H]1[C@@]2(S)[C@@]1(OCN)C=N1: ΔE -71 ± 4 kJ/mol; activation energy 154 ± 4 kJ/mol  (addition)